Reactions found by calculation (gas phase, no zero-point energy; relative to the pair in contact; products in contact; closed-shell steps only; from a machine-learned potential, ±0.8 kcal/mol)

reactant: C[Si](C)(Cl)[CH2:1][SH:2].[Cl-:3]
product: C[Si](C)(Cl)[CH2:1][Cl:3].[SH-:2]
bonds: broken C1–S2; formed C1–Cl3
reaction energy: +30.8 kcal/mol
barrier: 36.4 kcal/mol

---

reactant: C[Si](C)(Cl)CC(=O)[O:1][CH3:2].[Cl-:3]
product: C[Si](C)(Cl)CC(=O)[O-:1].[CH3:2][Cl:3]
bonds: broken O1–C2; formed C2–Cl3
reaction energy: +16.4 kcal/mol
barrier: 72.8 kcal/mol

---

reactant: CC#[C:4][CH2:1][Si:2](C)(C)[Cl:3].[Cl-:5]
product: CC#[C:4][Si:2](C)(C)[CH2:1][Cl:5].[Cl-:3]
bonds: broken C1–C4, Si2–Cl3; formed C1–Cl5, Si2–C4
reaction energy: +35.5 kcal/mol
barrier: 66.3 kcal/mol

---

reactant: C[Si](C)(Cl)CC(=O)[NH2:1].N#[C-:2]
product: C[Si](C)(Cl)CC([O-])=[NH:1].N#[CH:2]
bonds: broken N1–H3; formed H3–C2
reaction energy: +8.8 kcal/mol
barrier: 9.8 kcal/mol

reactant: C[Si](C)(Cl)[CH2:1]C(N)=O.N#[C-:2]
product: C[Si](C)(Cl)/[CH:1]=C(\N)[O-].N#[CH:2]
bonds: broken C1–H3; formed H3–C2
reaction energy: +14.3 kcal/mol
barrier: 21.1 kcal/mol

---

reactant: C[Si](C)(Cl)[CH2:1]Br.N#C[CH2-:2]
product: C[Si](C)(Cl)[CH-:1]Br.N#C[CH3:2]
bonds: broken C1–H3; formed H3–C2
reaction energy: -0.5 kcal/mol
barrier: 11.4 kcal/mol

reactant: C[Si](Cl)(CBr)[CH3:1].N#C[CH2-:2]
product: C[Si](Cl)(CBr)[CH2-:1].N#C[CH3:2]
bonds: broken C1–H3; formed H3–C2
reaction energy: +1.1 kcal/mol
barrier: 14.6 kcal/mol

---

reactant: C#C[CH2:1]C[Si](C)(C)Cl.N#C[CH2-:2]
product: N#C[CH3:2].[CH-]=C=[CH:1]C[Si](C)(C)Cl
bonds: broken C1–H3; formed H3–C2
reaction energy: +1.8 kcal/mol
barrier: 13.7 kcal/mol

---

reactant: COC(=O)[CH2:1][Si](C)(C)Cl.N#C[CH2-:2]
product: CO/C([O-])=[CH:1]/[Si](C)(C)Cl.N#C[CH3:2]
bonds: broken C1–H3; formed H3–C2
reaction energy: -20.3 kcal/mol
barrier: 4.2 kcal/mol

reactant: COC(=O)C[Si](C)(Cl)[CH3:1].N#C[CH2-:2]
product: COC(=O)C[Si](C)(Cl)[CH2-:1].N#C[CH3:2]
bonds: broken C1–H3; formed H3–C2
reaction energy: +3.2 kcal/mol
barrier: 17.7 kcal/mol

---

reactant: C[Si](C)(Cl)CC(=O)[CH3:1].N#C[CH2-:2]
product: C[Si](C)(Cl)CC([O-])=[CH2:1].N#C[CH3:2]
bonds: broken C1–H3; formed H3–C2
reaction energy: -3.7 kcal/mol
barrier: 12.8 kcal/mol

reactant: CC(=O)C[Si](C)(Cl)[CH3:1].N#C[CH2-:2]
product: CC(=O)C[Si](C)(Cl)[CH2-:1].N#C[CH3:2]
bonds: broken C1–H3; formed H3–C2
reaction energy: +3.6 kcal/mol
barrier: 15.7 kcal/mol

reactant: C[Si:2](C)([CH2:1][C:4](C)=O)[Cl:3].N#C[CH2-:5]
product: C[Si:2](C)([CH2:1][CH2:5]C#N)[C:4](C)=O.[Cl-:3]
bonds: broken C1–C4, Si2–Cl3; formed C1–C5, Si2–C4
reaction energy: -8.6 kcal/mol
barrier: 57.3 kcal/mol

---

reactant: CC(C)(C)[CH2:1][Si](C)(C)Cl.N#C[CH2-:2]
product: CC(C)(C)[CH-:1][Si](C)(C)Cl.N#C[CH3:2]
bonds: broken C1–H3; formed H3–C2
reaction energy: +2.5 kcal/mol
barrier: 14.6 kcal/mol

reactant: CC(C)(C[Si:1](C)(C)[Cl:2])[CH3:3].N#C[CH2-:4]
product: CC1(C)C[Si:1](C)(C)[CH2:3]1.N#C[CH3:4].[Cl-:2]
bonds: broken Si1–Cl2, C3–H5; formed Si1–C3, H5–C4
reaction energy: -6.0 kcal/mol
barrier: 32.1 kcal/mol

---

reactant: C[Si](C)(Cl)[CH2:1][CH2:2]C#[CH:3].[O-]P(O)(=[O:4])[OH:5]
product: C[Si](C)(Cl)[CH3:1].O=P(O)([O:4][CH:3]=C=[CH2:2])[O-:5]
bonds: broken C1–C2, O5–H6; formed C1–H6, C3–O4
reaction energy: +6.3 kcal/mol
barrier: 66.0 kcal/mol

---

reactant: CC#C[CH2:1][Si](C)(C)Cl.[F-:2]
product: C[C-]=C=[CH:1][Si](C)(C)Cl.[FH:2]
bonds: broken C1–H3; formed H3–F2
reaction energy: -2.5 kcal/mol
barrier: 14.3 kcal/mol

reactant: C[Si](C)(Cl)CC#[C:1]C.[F-:2]
product: C[Si](C)(Cl)C/[C-]=[C:1](/C)[F:2]
bonds: formed C1–F2
reaction energy: +14.5 kcal/mol
barrier: 17.9 kcal/mol

---

reactant: C[Si](C)(Cl)Cc1cc[cH:1]cc1.[OH3+:2]
product: C[Si](C)(Cl)C[C+]1C=C[CH2:1]C=C1.[OH2:2]
bonds: broken O2–H3; formed C1–H3
reaction energy: +5.0 kcal/mol
barrier: 10.3 kcal/mol